Calculated reactions, lowest barriers found (electronic energies, gas phase; reactants and products apart; ±0.7 kcal/mol)

# BO.CN(C)CN
* CN(CN)CBO.[H][H], barrier 47 kcal/mol, ΔE +5 kcal/mol
* CN(C)C(N)BO.[H][H], barrier 48 kcal/mol, ΔE +6 kcal/mol
* C=N.C[NH+](C)[BH2-]O, barrier 54 kcal/mol, ΔE +1 kcal/mol
* CN(CN)C[BH2-][OH2+], barrier 55 kcal/mol, ΔE +24 kcal/mol  (addition)
* CN(C)C(N)[BH2-][OH2+], barrier 58 kcal/mol, ΔE +25 kcal/mol  (addition)


# COC/C=C(/C)SC(C)N
* C=CN.COCCC(C)=S, barrier 44 kcal/mol, ΔE +19 kcal/mol
* C=C[C@@H](C)S[C@H](C)N.C=O, barrier 53 kcal/mol, ΔE +15 kcal/mol  (loss of formaldehyde)
* C=C[C@@H](C)S[C@@H](C)N.C=O, barrier 53 kcal/mol, ΔE +12 kcal/mol  (loss of formaldehyde)
* CCN.CO/C=C\C(C)=S, barrier 56 kcal/mol, ΔE +17 kcal/mol
* C=CS/C(C)=C\COC.N, barrier 78 kcal/mol, ΔE +20 kcal/mol  (loss of ammonia)
* C=C=CCOC.CC(N)S, barrier 89 kcal/mol, ΔE +38 kcal/mol